[1,5] hydrogen shift, calculated barrier and reaction energy (electronic energies, gas phase; closed-shell steps only)

(barrier, reaction energy; kJ/mol)
C/C(C=N)=C(/S)CCNO | C/C(=C/N)C(=S)CCNO | 7 ± 3 | -41 ± 3
C/N=C(\C)[C@H](S)[C@@](C)(F)S | C/[NH+]=C(\C)[C@H](S)[C@@](C)(F)[S-] | 30 ± 3 | 27 ± 3
C/C(N)=N/C(=O)[SiH3] | CC(=N)/N=C(\O)[SiH3] | 35 ± 2 | 27 ± 2
O=C(Br)/C=C\S | O/C(Br)=C\C=S | 42 ± 2 | 34 ± 2
C=N/C=C\BOCC | CCO/B=C/C=N\C | 91 ± 2 | 66 ± 2
CC/C=N\C(O)=C=C=O | C/C=C/N=C(/O)C=C=O | 99 ± 3 | -67 ± 3
C=C/C=C1\NCC1(N)O | C/C=C\C1=NCC1(N)O | 130 ± 3 | -10 ± 3
C=C(C)/C=N\O | CC(C)=CN=O | 147 ± 2 | 39 ± 2
CC(C)=C(/C=C/N)CCl | C=C(C)/C(=C\CN)CCl | 172 ± 3 | 36 ± 3
C=C/C=C\[C@H](Cl)[C@@H](C)P | C/C=C\C=C(/Cl)C(C)P | 175 ± 3 | -15 ± 3
Nc1ccc(/C=N\O)cc1 | NC1=CC/C(=C\N=O)C=C1 | 213 ± 3 | 176 ± 9
N#Cc1ccc(/C=N\O)cc1 | N#CC1=CC/C(=C\N=O)C=C1 | 214 ± 3 | 173 ± 9
C1=CCC2=C(N=1)OCC2 | C1#CN=C2OCCC2C1 | 223 ± 3 | 50 ± 3
C=C(N)C1=C(OC)C1Br | COC1=C(Br)C/1=C(\C)N | 247 ± 3 | 75 ± 3
CNNCC#CC=C=S | CNNC=C=C=CC=S | 275 ± 3 | -27 ± 3
O=CC1=NCCSC1 | O/C=C1\CSCC=N1 | 382 ± 2 | 30 ± 2